Computed reactions and their energies (gas phase, electronic energies; products apart)

reaction, reaction energy (kcal/mol)
N=C=C1OCN=C1Br>>C=N/C(Br)=C(\[O-])C#[NH+]  +29 ± 1
N=C=C1OCN=C1Br>>BrC1=NCOC12C=N2  +9 ± 1
N=C=C1OCN=C1Br>>N=Cc1ocnc1Br  -29 ± 1
N=C=C1OCN=C1Br>>N=C(Br)C1=C=NCO1  +45 ± 2
CC(C)(Cl)NF>>CC(C)=NF.Cl  +6 ± 1
CC(C)(Cl)NF>>C=C(C)NF.Cl  +22 ± 1
CC(C)(Cl)NF>>CC(C)(F)NCl  -20 ± 1
CC(C)(Cl)NF>>C/N=C(/C)Cl.F  -33 ± 1
CC(C)(Cl)NF>>CC(CCl)NF  +4 ± 1
CC(C)(Cl)NF>>CC(=N)Cl.CF  -24 ± 1
ON1C[C@H]2O[C@@H](C1)S2>>O=CCN(O)CC=S  -3 ± 1
ON1C[C@H]2O[C@@H](C1)S2>>C1=NC[C@H]2O[C@@H]1S2.O  -22 ± 1